Lowest calculated barriers found (gas phase, no zero-point energy; reactants and products apart; closed-shell steps only; ±0.6 kcal/mol)

reaction, reaction energy, barrier (kcal/mol)
C=CCC(C)=C=O.NO -> C=CCC(C)C(=O)ON | -40.8 | 41.7
C=CCC(C)=C=O.NO -> CC(=C=O)CC(C)NO | -22.7 | 50.2
C=CCC(C)=C=O.NO -> CC(=C=O)CCCON | -16.2 | 52.5
CS(=O)(=O)CC=C=O.P -> CS(=O)(=O)CC(P)C=O | -25.5 | 38.5
CS(=O)(=O)CC=C=O.P -> CS(=O)(O)(P)CC=C=O | 52.2 | 60.2
CS(=O)(=O)CC=C=O.P -> CS(=O)CC=C=O.O=[PH3] | 0.3 | 72.1
NCN/C(=C/O)CN -> C=C(C=O)NCN.N | -1.7 | 37.4
NCN/C(=C/O)CN -> C=N.N=C(CN)CO | 14.2 | 49.4
NCN/C(=C/O)CN -> C=N.NC/C(N)=C\O | 18.7 | 64.2
NCN/C(=C/O)CN -> NCNC1(CN)CO1 | 10.9 | 65.8
NCN/C(=C/O)CN -> NC/N=C(\CN)CO | -1.9 | 65.8
NCN/C(=C/O)CN -> NCNC(C=O)CN | -4.1 | 68.6
NCN/C(=C/O)CN -> NC[C@H]1NCN[C@@H]1O | -11.1 | 70.9
C[C@H]1C[C@H]1[C@H]1CN1 -> [CH2-]/[NH+]=C/[C@@H]1C[C@@H]1C | 22.3 | 47.2
C[C@H]1C[C@H]1[C@H]1CN1 -> C1=NC1.CC1CC1 | 33.5 | 105.7
CC=C=O.P -> C/C=C(\O)P | -18.7 | 36.6
CC=C=O.P -> CC(P)C=O | -25.8 | 38.9
CC=C=O.P -> C/C=C(/O)P | -16.8 | 39.6
CC=C=O.P -> CCC(=O)P | -27.6 | 42.8
CC(C)=C=O.NO -> CC(C)C(=O)ON | -40.9 | 41.4